Isomers, calculated energies in kJ/mol (gas phase, electronic energies; best shapes found; ±3 kJ/mol)

C=C1CCC(F)(Cl)N1C  0
CN1[C]CCCC1(F)Cl  163
C#CN(C)C(F)(Cl)CC  173

CSC(=C=S)/C(Br)=C(/C)Cl  0
C=C(Cl)C(Br)=C=CSSC  33
CSSC#C/C(Br)=C(/C)Cl  35
CSC(C)(Cl)C(Br)=C=C=S  46
CSSC(Br)=C=C=C(C)Cl  68

CC(NC=O)C(N)=C=CCl  0
CC1NCOC(Cl)=C=C1N  102
C[C@H]1NCO[C@@]1(N)C#CCl  103
CC(NCO)C(=N)C#CCl  129
C=N[C@H](C)[C@@](N)(O)C#CCl  138

N=C(S)C(=C/Cl)/N=C/F  0
N=C(S)C1=N[C@H](F)[C@@H]1Cl  31
N/C(S)=C1/N=C(F)C1Cl  54